[1,6] hydrogen shift: 7 computed examples (electronic energies, gas phase; closed-shell steps only)

reaction energy, barrier in kcal/mol
- C#CN(C#CC(C)C)C=C → C=[C-][N+](=C=C=C(C)C)C=C: +29.5 ± 2.1, 48.2 ± 0.7
- C=CC1=C=NCC(OC)=C1 → C=CC1=CC(OC)C=N[C]1: +15.3 ± 0.7, 52.9 ± 0.7
- C=C=C=C(C)SCBr → CC#C[C-](C)/[S+]=C/Br: +23.8 ± 0.6, 63.9 ± 0.6
- C=C=C1OCC1=C=S → C#CC1=C([C]S)CO1: +35.4 ± 0.6, 59.3 ± 0.6
- CC=C=N/C(Br)=C/C → C=C[C]/N=C(/Br)CC: +24.6 ± 0.6, 63.0 ± 0.6
- C=C=C/N=C(/C)C(C)=O → C=CC=[N+]=C(C)C(=C)[O-]: +22.9 ± 0.6, 43.7 ± 0.7
- C=CC(Br)=C=NC → C=N[C]/C(Br)=C\C: +20.6 ± 0.5, 57.7 ± 0.5